Lowest calculated barriers found (gas phase, electronic energies; products apart; closed-shell steps only; machine-learned potential, ±3 kJ/mol)

**C[Si](O)(CN)C(=O)OCC#N**

| product | barrier (kJ/mol) | reaction energy (kJ/mol) |
|---|---|---|
| C[Si](O)(CN)OCC#N.[C-]#[O+] | 130 | -73 |
| C.N#CCOC(=O)[Si](=O)CN | 310 | 204 |
| C[Si]1(O)N=C(CN)COC1=O | 344 | -55 |
| C=C=NOC(=O)[Si](C)(O)CN | 347 | 245 |

---

**C/N=N/CCNC**

| product | barrier (kJ/mol) | reaction energy (kJ/mol) |
|---|---|---|
| C=C/N=N/C.CN | 240 | 67 |
| C=NNCCNC | 275 | 8 |
| CNC/C=N/NC | 282 | -1 |
| C=[NH+][N-]CCNC | 286 | 83 |
| C=N/N=C/CNC.[H][H] | 365 | 120 |

---

**C[C@@]12O[C@H](C=S)C[C@]1(O)O2**

| product | barrier (kJ/mol) | reaction energy (kJ/mol) |
|---|---|---|
| C[C@@]1(O)O[C@H](C=S)CC1=O | 142 | -71 |
| C=CC=S.CC(=O)C(=O)O | 151 | -45 |
| C[C@H]1OC(=O)C[C@@H](C=S)O1 | 315 | -98 |